Calculated barriers (electronic energies, gas phase; relative to separate molecules; closed-shell steps only; machine-learned potential)

reaction, barrier (kcal/mol)
B1OC=CO1.NC[C@@H]1O[C@H]1N >> N[C@@H]1O[C@H]1CN[C@@H]1COBO1  55 ± 1
C=C(OC)/C(Cl)=C(/C)OCCl >> COC1=C(Cl)C(C)(OCCl)C1  41 ± 1
C=C(OC)/C(Cl)=C(/C)OCCl >> C=C=C(Cl)C(C)OCCl.C=O  64 ± 1
C=C(OC)/C(Cl)=C(/C)OCCl >> C=C(OC)C(Cl)(CCl)C(C)=O  65 ± 2
C=C(OC)/C(Cl)=C(/C)OCCl >> COC1=C(Cl)[C@@H](C)O[C@@H](Cl)C1  72 ± 2
C=C(OC)/C(Cl)=C(/C)OCCl >> C=C=C(Cl)C(=C)OC.OCCl  80 ± 1